Calculated reactions, lowest barriers found (electronic energies, gas phase; reactants and products apart; from a machine-learned potential, ±0.03 eV)

COC(C)(Br)OCC(=O)Cl

| product | barrier (eV) | reaction energy (eV) |
|---|---|---|
| Br.C=C(OC)OCC(=O)Cl | 1.08 | +1.07 |
| COC(C)(Br)OC=C=O.Cl | 2.47 | +1.54 |
| CBr.CC(=O)OCC(=O)Cl | 2.47 | -0.52 |
| COC(CBr)OCC(=O)Cl | 2.87 | +0.33 |

B.Cc1ccc(C2CS2)cc1

| product | barrier (eV) | reaction energy (eV) |
|---|---|---|
| B[C@H]1C=C([C@H]2CS2)C=C[C@@H]1C | 0.49 | +0.11 |
| B[C@H]1C=C([C@H]2CS2)CC=C1C | 1.59 | -0.07 |

C=C(C)C1CS1.Nc1ccccc1

| product | barrier (eV) | reaction energy (eV) |
|---|---|---|
| C[C@]1([C@@H]2CS2)C[C@H]2C=C[C@@H]1C=C2N | 1.71 | +0.12 |
| CC(C)([C@H]1CS1)[C@H]1C=CC=CC1=N | 1.80 | +0.17 |

NC1CS1.O=[N+]([O-])O

| product | barrier (eV) | reaction energy (eV) |
|---|---|---|
| [NH3+]C([S-])CO[N+](=O)[O-] | 0.85 | +0.32 |
| NC(CS)O[N+](=O)[O-] | 1.14 | -0.81 |
| NC(S)CO[N+](=O)[O-] | 1.94 | -0.54 |